Calculated reaction path (gas phase, no zero-point energy; from a machine-learned potential, ±2 kJ/mol)

C=C(Br)C(=O)C(C)N → CC(N)C1=C(Br)CO1 (ring closure (ring of 4))

16
reactant, positions in Å
C 0.95 2.62 -0.36
C 0.49 1.44 -0.76
Br 0.98 0.76 -2.47
C -0.41 0.61 0.11
O -0.96 1.15 1.05
C -0.56 -0.88 -0.14
C 0.74 -1.56 0.28
N -1.67 -1.48 0.58
H 1.60 3.22 -0.97
H 0.64 2.98 0.61
H -0.72 -1.04 -1.21
H 0.89 -1.44 1.35
H 0.67 -2.62 0.06
H 1.60 -1.14 -0.24
H -2.54 -1.08 0.26
H -1.60 -1.22 1.56

16
transition state, 229 kJ/mol above the reactant
C 0.71 2.48 -0.21
C 0.65 1.28 -0.99
Br 1.45 0.95 -2.65
C -0.21 0.56 -0.22
O -0.70 1.42 0.65
C -0.55 -0.91 -0.15
C 0.66 -1.70 0.33
N -1.70 -1.21 0.68
H 0.62 3.47 -0.66
H 1.14 2.45 0.78
H -0.78 -1.22 -1.18
H 0.92 -1.40 1.35
H 0.42 -2.76 0.34
H 1.52 -1.52 -0.31
H -2.52 -0.73 0.33
H -1.54 -0.84 1.61

16
product, 113 kJ/mol relative to the reactant
C 0.72 2.32 -0.09
C 0.67 1.29 -1.18
Br 1.16 1.26 -2.97
C 0.14 0.42 -0.31
O 0.13 1.29 0.79
C -0.38 -0.96 -0.20
C 0.42 -1.76 0.82
N -1.80 -1.00 0.16
H 0.05 3.17 -0.18
H 1.70 2.60 0.28
H -0.28 -1.42 -1.19
H 0.33 -1.31 1.80
H 0.03 -2.78 0.86
H 1.47 -1.79 0.55
H -2.34 -0.47 -0.51
H -1.93 -0.55 1.06

Changing bonds at start, saddle and product (Å; atoms numbered as listed): C1–O5 2.79, 1.96, 1.47